Isomers, calculated energies in kcal/mol (gas phase, electronic energies; best shapes found; from a machine-learned potential, ±0.6 kcal/mol)

C[C@@H]1N[C@H](O)O[C@]1(N)NO  0
C[C@H](/N=C/O)[C@](N)(O)NO  1
CC(NC(O)O)C(=N)NO  4

CS[C@@H]1CC[C@H]2OP2N1C  0
CSC1CCC(=O)PN1C  3
CS[C@@H]1C[C@@H](C=O)PN1C  4
CSC1CCC(O)=PN1C  7
CSC1CC=C(O)PN1C  14
CCC(SC)N(C)P=C=O  17

O=[N+]([O-])C(O)C=[N+]([O-])[O-]  0
O=[N+]([O-])/C=C(\O)N([O-])O  5
O=[N+]([O-])C(O)[C]N([O-])O  34

CC(C)=NC[C@H]1S[C@H]1N  0
CC1(C)S[C@@H]2CN1[C@H]2N  10
C=C(C)N1C[C@@H](S)[C@@H]1N  11
CC1(C)S[C-]2CN1C2[NH3+]  80

C=C(CC)[C@@H](C)[Si@@H](O)F  0
CC/C(C[SiH2]F)=C(/C)O  42
C=C(CC)C(C)(O)[SiH2]F  51
CC[C@@]1(C)O[C@]1(C)[SiH2]F  57
CC[C@@]1(C)O[C@@]1(C)[SiH2]F  57

C[C@@H]1[C@H](N)CO[C@@]1(C)N  0
CC(=N)[C@H](C)[C@H](N)CO  7
CCC(C)(N)OCC=N  15
C=C(N)OCC(N)CC  17